Calculated barriers (gas phase, no zero-point energy; closed-shell steps only; ±0.6 kcal/mol)

{
 "reactant": "B/C(C)=C(\\CC)NC",
 "reactions_kcal_mol": [
  {
   "product": "BC(C)/C(CC)=N/C",
   "barrier": 78
  },
  {
   "product": "CC1[BH2-][NH+](C)C12CC2",
   "barrier": 82
  }
 ]
}